Loss of acetylene: 10 computed examples (gas phase, electronic energies; products apart; closed-shell steps only; ±0.6 kcal/mol)

(barrier, reaction energy; kcal/mol)
- C=CCC(S)=C(C)C → C#C.C=C(S)C(C)C: 73, +40
- C=CC(C)(OC)/C(C)=C/C → C#C.CC/C(C)=C(\C)OC: 70, +38
- C=CN(S)C=C → C#C.C/C=N\S: 76, +31
- C=CN(C#CC)C(Br)C=O → C#C.CC=C=NC(Br)C=O: 64, +27
- C=CN(OCC)C(=C)Cl → C#C.CCO/N=C(\C)Cl: 66, +23
- C=CC/C(=C/C)OC=C → C#C.C=CCC(=O)CC: 60, +20
- C=CN(OCC)C(=C)Cl → C#C.CCO/N=C(/C)Cl: 62, +20
- C#COC1=C(N)CCC1 → C#C.N=C1CCCC1=O: 55, -6
- C=CN/C(O)=C(/C)F → C#C.CC(F)C(=N)O: 69, +20
- C=COC#CC(=O)CN → C#C.NCC(=O)C=C=O: 42, -5